Computed reactions and barriers (electronic energies, gas phase; products apart)

reactant: C=CC(=[O:1])[O:2][C:3](=O)C(CC)=[S:4]
product: C=CC([O:1][S:4]C(CC)=[C:3]=O)=[O:2]
bonds: broken O2–C3; formed O1–S4
barrier: 149 ± 3 kJ/mol
reaction energy: 71 ± 3 kJ/mol

reactant: C=[CH:1][C:2](=O)[O:3]C(C(=S)CC)=[O:4]
product: C=[C:1]=[C:2]=O.CCC(=S)C(=[O:3])[OH:4]
bonds: broken C1–H5, C2–O3; formed O4–H5
barrier: 202 ± 3 kJ/mol
reaction energy: 171 ± 3 kJ/mol

reactant: C=CC(=O)OC(=O)C(=[S:1])[CH2:2]C
product: C=CC(=O)OC(=O)/C([SH:1])=[CH:2]/C
bonds: broken C2–H3; formed S1–H3
barrier: 267 ± 3 kJ/mol
reaction energy: -15 ± 3 kJ/mol

---

reactant: C=[C:1]=C(S)C(=S)CC(C)[OH:2]
product: C=[C:1]1C(S)=C([S-])CC(C)[OH+:2]1
bonds: formed C1–O2
barrier: 120 ± 3 kJ/mol
reaction energy: 103 ± 3 kJ/mol

reactant: C=[C:1]=C([SH:2])[C:3](CC(C)O)=[S:4]
product: C=[C:1]1C(=[S:2])[C@:3]1(C[C@@H](C)O)[SH:4]
bonds: broken S2–H5; formed C1–C3, S4–H5
barrier: 137 ± 3 kJ/mol
reaction energy: 68 ± 3 kJ/mol

reactant: C=[C:1]=C([SH:2])[C:3](CC(C)O)=[S:4]
product: C=[C:1]1C(=[S:2])[C@@:3]1(C[C@@H](C)O)[SH:4]
bonds: broken S2–H5; formed C1–C3, S4–H5
barrier: 142 ± 3 kJ/mol
reaction energy: 67 ± 3 kJ/mol

reactant: C=[C:1]=C(S)C(=[S:2])[CH2:3]C(C)O
product: C=[CH:1]/C(S)=C1/[S:2][C@H:3]1[C@@H](C)O
bonds: broken C3–H4; formed C1–H4, S2–C3
barrier: 186 ± 9 kJ/mol
reaction energy: -24 ± 3 kJ/mol

reactant: C=[C:1]=C(C(=S)CC(C)O)[SH:2]
product: C=[CH:1]C(C(=S)CC(C)O)=[S:2]
bonds: broken S2–H3; formed C1–H3
barrier: 209 ± 9 kJ/mol
reaction energy: -48 ± 3 kJ/mol

reactant: CC(O)CC(=S)C(=[C:2]=[CH2:1])[SH:3]
product: CC(O)CC(=S)C1=[C:2]([CH3:1])[S:3]1
bonds: broken S3–H4; formed C1–H4, C2–S3
barrier: 258 ± 3 kJ/mol
reaction energy: 33 ± 3 kJ/mol

---

reactant: OC/C(F)=C/C([OH:1])=[S:2]
product: OC/C(F)=C/C(=[O:1])[SH:2]
bonds: broken O1–H3; formed S2–H3
barrier: 117 ± 2 kJ/mol
reaction energy: -10 ± 2 kJ/mol

reactant: OC/[C:1](F)=C/C(O)=[S:2]
product: OC[C:1]1(F)C=C(O)[S:2]1
bonds: formed C1–S2
barrier: 180 ± 2 kJ/mol
reaction energy: 51 ± 2 kJ/mol

reactant: OC(/C=[C:2](\F)C[OH:1])=[S:3]
product: O/C(=C/[C:2]1(F)C[O:1]1)[SH:3]
bonds: broken O1–H4; formed O1–C2, S3–H4
barrier: 232 ± 3 kJ/mol
reaction energy: 90 ± 2 kJ/mol

reactant: OC(=S)/[CH:3]=[C:2](\F)C[OH:1]
product: OC(=S)[CH2:3][C:2]1(F)C[O:1]1
bonds: broken O1–H4; formed O1–C2, C3–H4
barrier: 284 ± 2 kJ/mol
reaction energy: 24 ± 2 kJ/mol

reactant: OC/C(F)=[CH:1]/[C:2](=S)[OH:3]
product: OCC(F)=[CH2:1].S=[C:2]=[O:3]
bonds: broken C1–C2, O3–H4; formed C1–H4
barrier: 287 ± 2 kJ/mol
reaction energy: -39 ± 2 kJ/mol

reactant: OC(/C=C(\F)[CH2:1]O)=[S:2]
product: O/C(=C\C(F)=[CH:1]/O)[SH:2]
bonds: broken C1–H3; formed S2–H3
barrier: 299 ± 2 kJ/mol
reaction energy: 44 ± 2 kJ/mol

---

reactant: C=NC(/C=C(/C)[NH2:2])=[CH2:1]
product: C=N/C(=C/C(C)=[NH:2])[CH3:1]
bonds: broken N2–H3; formed C1–H3
barrier: 125 ± 2 kJ/mol
reaction energy: 4 ± 2 kJ/mol

reactant: C=C(/C=C(/C)[NH2:3])[N:2]=[CH2:1]
product: C=C1C=C(C)[NH:3][CH2:1][NH:2]1
bonds: broken N3–H4; formed C1–N3, N2–H4
barrier: 216 ± 2 kJ/mol
reaction energy: -52 ± 2 kJ/mol

reactant: C=C([N:2]=[CH2:1])/[CH:3]=C(/C)[NH2:4]
product: C=C1[N:2]([CH3:1])[CH:3]1C(C)=[NH:4]
bonds: broken N4–H5; formed C1–H5, N2–C3
barrier: 232 ± 2 kJ/mol
reaction energy: 107 ± 2 kJ/mol

reactant: C=NC(/C=[C:2](/C)N)=[CH2:1]
product: C=NC1=C[C:2](C)(N)[CH2:1]1
bonds: formed C1–C2
barrier: 241 ± 2 kJ/mol
reaction energy: 62 ± 2 kJ/mol

reactant: C=N[C:1](=[CH2:2])/[CH:3]=C(/C)[NH2:4]
product: C=N[C@@H:1]1[CH2:2][C@H:3]1C(C)=[NH:4]
bonds: broken N4–H5; formed C1–H5, C2–C3
barrier: 311 ± 2 kJ/mol
reaction energy: 36 ± 2 kJ/mol